Calculated reactions, lowest barriers found (gas phase, electronic energies; reactants and products apart; ±0.5 kcal/mol)

CC(=O)OCc1ccc(C)cc1.O
1. CC(=O)O.Cc1ccc(CO)cc1; activation energy 45.5 kcal/mol; ΔE = 3.5 kcal/mol
2. CC(=O)OCC1=C[C@H](O)[C@@H](C)C=C1; activation energy 74.6 kcal/mol; ΔE = 22.1 kcal/mol
3. CO.Cc1ccc(CO)cc1.[C-]#[O+]; activation energy 115.5 kcal/mol; ΔE = 34.1 kcal/mol